Easiest reactions found, calculated (electronic energies, gas phase; products apart; closed-shell steps only; machine-learned potential)

reaction, barrier, reaction energy (kcal/mol)
FC(F)(F)OCOCC1CC1 -> C=CCCOCOC(F)(F)F | 71 ± 1 | -4 ± 1
FC(F)(F)OCOCC1CC1 -> C/C=C/COCOC(F)(F)F | 74 ± 2 | -6 ± 1
FC(F)(F)OCOCC1CC1 -> C=O.FC(F)(F)OCC1CC1 | 95 ± 1 | 14 ± 1
O=CCOCC(=O)O -> OC1=COCC(O)O1 | 47 ± 1 | 15 ± 1
O=CCOCC(=O)O -> OC1(O)COC=CO1 | 48 ± 1 | 8 ± 1
O=CCOCC(=O)O -> C=CO.O=CC(=O)O | 56 ± 1 | 15 ± 1
O=CCOCC(=O)O -> C=C(O)O.O=CC=O | 64 ± 1 | 31 ± 1
O=CCOCC(=O)O -> O=C(O)CO/C=C/O | 70 ± 1 | 9 ± 1
O=CCOCC(=O)O -> O=CCOC=C(O)O | 76 ± 1 | 25 ± 1
O=CCOCC(=O)O -> COCC=O.O=C=O | 80 ± 1 | -6 ± 1
O=CCOCC(=O)O -> O.O=C=COCC=O | 81 ± 1 | 45 ± 1
O=CCOCC(=O)O -> C=O.O=C1COCO1 | 82 ± 1 | 19 ± 1
N#Cc1ccc(COCCF)cc1 -> C=C1C=CC(C#N)=CC1.O=CCF | 66 ± 1 | 37 ± 1
FC(F)COCC(F)(F)F -> F.F/C=C/OCC(F)(F)F | 72 ± 1 | 23 ± 1
FC(F)COCC(F)(F)F -> F.FC(F)=COCC(F)F | 79 ± 1 | 34 ± 1
FC(F)COCC(F)(F)F -> FCC(F)OCC(F)(F)F | 83 ± 1 | 0 ± 1
FC(F)COCC(F)(F)F -> C=C(F)F.OCC(F)(F)F | 85 ± 1 | 17 ± 1
FC(F)COCC(F)(F)F -> FCC(F)(F)OCC(F)F | 90 ± 1 | 1 ± 1
FC(F)COCC(F)(F)F -> F.F[C@H]1CO[C@@H]1C(F)(F)F | 96 ± 1 | 19 ± 1
COCc1ccc(N)cc1 -> C=C1C=CC(N)=CC1.C=O | 63 ± 1 | 40 ± 1
COCc1ccc(N)cc1 -> COCC1=CCC(=N)C=C1 | 82 ± 1 | 27 ± 1
COCc1ccc(N)cc1 -> NC1=C[C@H]2COC[C@@H]2C=C1 | 84 ± 2 | 20 ± 1
COCc1ccc(N)cc1 -> C.Nc1ccc(C=O)cc1 | 90 ± 2 | -7 ± 1
COCc1ccc(N)cc1 -> COCC1C=CC(=N)C=C1 | 108 ± 1 | 25 ± 1
CCCOCP(C)C -> C=CC.CP(C)CO | 72 ± 1 | 17 ± 1
CCCOCP(C)C -> CC(C)OCP(C)C | 98 ± 1 | -2 ± 1
CCCOCP(C)C -> CCCCP(C)CO | 108 ± 2 | -5 ± 1